Calculated reactions (gas phase, no zero-point energy; reactants and products apart; closed-shell steps only; from a machine-learned potential)

Br[C:4](C1CP1)=[S:3].NNC(=[CH2:1])[SH:2]>>NNC([CH2:1][C@:4](Br)([C@H]1CP1)[SH:3])=[S:2]
broken S2-H5; formed C1-C4, H5-S3
activation energy 8 ± 1 kcal/mol   ΔE -36 ± 1 kcal/mol

CS(=O)(c1cccnc1[O:1][C:2](F)(F)F)=[O:3]>>CS(=O)(=C1C=CC=NC1=[O:1])[O:3][C:2](F)(F)F
broken O1-C2; formed C2-O3
activation energy 91 ± 1 kcal/mol   ΔE +42 ± 1 kcal/mol

C1C[CH:2]=[CH:1]1.C[BH:3]C>>C[B:3](C)[CH:2]1CC[CH2:1]1
broken B3-H4; formed C1-H4, C2-B3
activation energy 0 ± 1 kcal/mol   ΔE -36 ± 1 kcal/mol

C1C[CH:2]=[CH:1]1.C[BH:4][CH3:3]>>C[BH:4][C@H:1]1CC[C@H:2]1[CH3:3]
broken C3-B4; formed C1-B4, C2-C3
activation energy 17 ± 1 kcal/mol   ΔE -26 ± 1 kcal/mol

C1=[CH:1]CC1.C[BH:3][CH3:2]>>C[BH:3][C:1]1=CCC1.[CH4:2]
broken C1-H4, C2-B3; formed C1-B3, H4-C2
activation energy 29 ± 1 kcal/mol   ΔE -8 ± 1 kcal/mol

C1=C[CH2:1]C1.C[BH:3][CH3:2]>>C[BH:3][CH:1]1C=CC1.[CH4:2]
broken C1-H4, C2-B3; formed C1-B3, H4-C2
activation energy 34 ± 1 kcal/mol   ΔE -2 ± 1 kcal/mol

C1=[CH:1][CH2:2]C1.C[BH:3]C>>C[B:3](C)/[CH:1]=C\C[CH3:2]
broken C1-C2, B3-H4; formed C1-B3, C2-H4
activation energy 49 ± 1 kcal/mol   ΔE -44 ± 1 kcal/mol

C[BH:6][CH3:5].[CH:1]1=[CH:2][CH2:3][CH2:4]1>>C[BH:6][CH:2]([CH2:1][CH:4]=[CH2:3])[CH3:5]
broken C2-C3, C4-H7, C5-B6; formed C1-H7, C2-C5, C2-B6
activation energy 58 ± 1 kcal/mol   ΔE -29 ± 1 kcal/mol

CC(C)[c:2]1cccn[c:1]1B(O)[OH:3]>>CC(C)[C@H:2]1C=CC=N[C@@:1]12B(O)[O:3]2
broken O3-H4; formed C1-O3, C2-H4
activation energy 84 ± 1 kcal/mol   ΔE +67 ± 1 kcal/mol

CO[C:1](C)(C#[C:2]CP)[O:3][NH2:4]>>CO[C:1](C)=C=[CH:2]CP.[O:3]=[NH:4]
broken C1-O3, N4-H5; formed C2-H5
activation energy 45 ± 1 kcal/mol   ΔE +32 ± 2 kcal/mol

C[C:3](C#[C:4]CP)(ON)[O:2][CH3:1]>>C[C:3](=C=[CH:4]CP)ON.[CH2:1]=[O:2]
broken C1-H5, O2-C3; formed C4-H5
activation energy 46 ± 1 kcal/mol   ΔE +17 ± 1 kcal/mol

CC(ON)(O[CH3:1])[C:2]#[C:3]CP>>CC1(ON)O[CH2:1][C:3](CP)=[CH:2]1
broken C1-H4; formed C1-C3, C2-H4
activation energy 69 ± 1 kcal/mol   ΔE -38 ± 1 kcal/mol

O=NOc1n[cH:1]cc[c:2]1C1C[CH2:3]1>>O=NOC1=N[CH2:1]C=C[C@@:2]12[C@@H]1C[C@@H:3]12
broken C3-H4; formed C1-H4, C2-C3
activation energy 93 ± 1 kcal/mol   ΔE +48 ± 1 kcal/mol